Calculated relative energies of isomers, kcal/mol (gas phase, no zero-point energy; best shapes found; machine-learned potential)

C=CC(C)(Br)C/C(C)=N/C  0.0
CNC[C@@H]1C(C)=C[C@@]1(C)Br  10.6 ± 0.7
CN1C[C@H]2[C@](C)(Br)C[C@]21C  14.2 ± 0.7

CSCC(C)(S)C#N  0.0
CSCC(=S)C(C)=N  10.3 ± 0.6
C=C(N)C(=S)CSC  10.6 ± 0.6
CSCC1(S)CC1=N  35.7 ± 0.6

C/C=C(\C)CC=N  0.0
C=CC(C)(C)C=N  1.7 ± 0.5
C=C[C@]1(C)C[C@@H]1N  13.4 ± 0.5

CC1(C)CCNCC1  0.0
CC1NCCC1(C)C  2.5 ± 0.6
C=CC(C)(C)CCN  16.6 ± 0.6
C=CC(CN)C(C)C  17.6 ± 0.6

CC1NC/C1=C(/Cl)C(=O)F  0.0
C[C@H]1N[C@H]2OC(F)=C(Cl)[C@@H]12  9.3 ± 0.7
CC1NC=C1/C(Cl)=C(\O)F  22.6 ± 0.7
O/C(F)=C(/Cl)[C@]12CN[C@H]1C2  33.8 ± 0.7

C/C(O)=C/C=N/SN  0.0
CC(=C/SN)/C=N/O  26.5 ± 0.6
CC1=CC1N(O)SN  73.6 ± 0.6

C=C(C/C=N/C)N=C=S  0.0
CN1CC2=NC(=S)C1C2  48.0 ± 0.6
CN1C=C2CC1C(S)=N2  71.3 ± 2.1
CN1C[C@]23C[C@]12C(S)=N3  77.4 ± 0.6

C/C=C/C(Cl)=C(/N)CN  0.0
CC(/C=C/Cl)/C(N)=C/N  5.5 ± 0.6
C[C@H]1C=C(Cl)[C@@]1(N)CN  14.9 ± 0.6
C[C@H]1C[C@]2(Cl)N[C@]12CN  23.8 ± 0.6

C[C@]1(N)CC[C@@H](N)C1(O)O  0.0
CC(N)(CCO)/C(O)=C/N  20.5 ± 0.7
C[C@](N)(CCO)[C@H](O)C=N  24.5 ± 0.7

C=NC(=N)CCC  0.0
CCCC1=NCN1  8.8 ± 0.5
CCC=C1NCN1  18.6 ± 0.5